Lowest calculated barriers found (electronic energies, gas phase; reactants and products apart; closed-shell steps only; from a machine-learned potential)

From COC(C)(Br)CF
  Br.C=C(CF)OC   barrier 38.0 ± 0.5 kcal/mol   ΔE 21.8 ± 0.5 kcal/mol
  COC(C)(F)CBr   barrier 43.9 ± 0.5 kcal/mol   ΔE -6.4 ± 0.5 kcal/mol
  Br.CO/C(C)=C/F   barrier 52.4 ± 0.5 kcal/mol   ΔE 23.6 ± 0.5 kcal/mol
  CBr.CC(=O)CF   barrier 67.8 ± 0.5 kcal/mol   ΔE 5.0 ± 0.5 kcal/mol
  CO[C@H](C)[C@H](F)Br   barrier 71.0 ± 0.5 kcal/mol   ΔE 4.9 ± 0.5 kcal/mol
  C=C(Br)CF.CO   barrier 77.2 ± 0.5 kcal/mol   ΔE 24.3 ± 0.5 kcal/mol
  C/C(Br)=C\F.CO   barrier 82.3 ± 0.5 kcal/mol   ΔE 23.3 ± 0.5 kcal/mol

From CCC(C)C(C)(C)PS
  CCC(C)C(C)C.P=S   barrier 63.3 ± 0.6 kcal/mol   ΔE 21.2 ± 0.6 kcal/mol
  CC(C)=PS.CCCC   barrier 78.4 ± 0.6 kcal/mol   ΔE 15.9 ± 0.6 kcal/mol
  C.CCC(C)/C(C)=P/S   barrier 87.5 ± 2.1 kcal/mol   ΔE 12.3 ± 0.6 kcal/mol
  CC(C)C(C)CCPS   barrier 96.3 ± 0.7 kcal/mol   ΔE -0.1 ± 0.6 kcal/mol
  CCC(C)(PS)C(C)C   barrier 99.6 ± 2.1 kcal/mol   ΔE 0.5 ± 0.6 kcal/mol

From C=CC(C)(CO)ONCC
  C/C=C(/C)CO.CCN=O   barrier 44.0 ± 0.7 kcal/mol   ΔE 18.3 ± 0.7 kcal/mol
  C=CC(C)(O)CO.CC=N   barrier 57.1 ± 0.7 kcal/mol   ΔE -24.7 ± 0.7 kcal/mol
  CCNO[C@]1(C)CO[C@@H]1C   barrier 69.6 ± 0.7 kcal/mol   ΔE 4.7 ± 0.7 kcal/mol
  CCNOC1(C)CCOC1   barrier 74.0 ± 0.7 kcal/mol   ΔE -10.8 ± 0.7 kcal/mol
  C[C@H]1NO[C@@](C)(CO)[C@@H]1C   barrier 89.7 ± 0.7 kcal/mol   ΔE -22.0 ± 0.7 kcal/mol

From C=C[C@H]1N[C@@H](C)[C@@H](O)[C@@H]1Br
  C[C@H]1O[C@H]2[C@H](Br)[C@@H]1N[C@H]2C   barrier 58.3 ± 0.7 kcal/mol   ΔE -8.2 ± 0.7 kcal/mol
  C[C@@H]1N[C@H]2[C@@H](Br)[C@@H]1O[C@H]2C   barrier 59.7 ± 0.7 kcal/mol   ΔE -7.7 ± 0.7 kcal/mol
  C=C[C@H]1N[C@@H](C)C=C1Br.O   barrier 68.7 ± 0.7 kcal/mol   ΔE 13.3 ± 0.7 kcal/mol
  C[C@H]1[C@@H](O)[C@H](Br)[C@H]2[C@@H](C)N21   barrier 73.3 ± 2.1 kcal/mol   ΔE 13.1 ± 0.7 kcal/mol
  C=C[C@H](CBr)N[C@@H](C)C=O   barrier 88.2 ± 0.7 kcal/mol   ΔE 7.2 ± 0.7 kcal/mol
  C=C[C@@H](NCC)[C@@H](Br)C=O   barrier 97.2 ± 0.7 kcal/mol   ΔE 10.0 ± 0.7 kcal/mol

From C[C@]1(Cl)O[C@@H]1SC#N
  CC(=O)C(Cl)SC#N   barrier 36.1 ± 0.6 kcal/mol   ΔE -20.7 ± 0.6 kcal/mol
  C=C1OC1SC#N.Cl   barrier 57.6 ± 0.6 kcal/mol   ΔE 28.1 ± 0.6 kcal/mol

From C=C([SiH3])CS.CCC(=N)S
  CCC(=S)NC(C)([SiH3])CS   barrier 23.9 ± 0.7 kcal/mol   ΔE -31.2 ± 0.7 kcal/mol
  CCC(=S)NCC([SiH3])CS   barrier 25.4 ± 0.7 kcal/mol   ΔE -30.0 ± 0.7 kcal/mol
  CCC(N)(S)C/C([SiH3])=C\S   barrier 33.0 ± 0.7 kcal/mol   ΔE -17.5 ± 0.7 kcal/mol
  C/C=C(\S)NC(C)([SiH3])CS   barrier 39.3 ± 0.7 kcal/mol   ΔE -9.1 ± 0.7 kcal/mol
  CCC(=N)SC(C)([SiH3])CS   barrier 44.0 ± 2.1 kcal/mol   ΔE -24.4 ± 0.7 kcal/mol

From C=C(C)[NH+]1[BH2-]C1.O=CC1OO1
  C=C(CC(O)C1OO1)[NH+]1[BH2-]C1   barrier 20.9 ± 0.8 kcal/mol   ΔE -18.1 ± 0.8 kcal/mol

From CC1=CNCO1.NSC1CN1
  C[C@H]1OCN[C@@H]1N1C[C@@H]1SN   barrier 53.0 ± 0.8 kcal/mol   ΔE -22.2 ± 0.8 kcal/mol